Addition, calculated (gas phase, electronic energies; relative to separate molecules; closed-shell steps only; machine-learned potential, ±0.8 kcal/mol)

(reaction energy; kcal/mol)
C=CC1=CN1.ON[C@H]1C[C@@H]1Br | C/C=C1/N[C@@H]1[C@]1(Br)C[C@@H]1NO | -54.8
C=C=CSC.Fn1sccc1=S | C#C[C@H](SC)S[C@H]1C=CSN1F | -8.7
C=CC(=O)N=N.OCO/C=N/O | CC(O/N=C/OCO)C(=O)N=N | -20.2
C=NC(=S)Cl.CCCC1N2NN12 | S/C(Cl)=N\CCCCC1N2NN12 | -22.7
C=NNPNC.O=C(Br)C#CO | C=NN(PNC)C(O)(Br)C#CO | -4.8
C/C(=C\F)NO.C/C(Br)=C(/N)F | C[C@H](NO)[C@H](F)[C@@](C)(Br)C(=N)F | -31.5